Loss of methane: 10 computed examples (gas phase, no zero-point energy; products apart; closed-shell steps only)

(barrier, reaction energy; kJ/mol)
COC(C)(P)/C=C(\O)C(C)=O → C.CO/C(P)=C/C(=O)C(C)=O: 285 ± 3, 51 ± 3
CC1(C)C=NC(Cl)N1 → C.Cc1cnc(Cl)[nH]1: 295 ± 2, -11 ± 2
CN(CO)PC1=CC1(C)C → C.CC1=CC/1=P/N(C)CO: 339 ± 3, 79 ± 3
CO[C@@]1([SiH3])[C@@H](C)N[C@H](C)[C@H]1N → C.C[C@H]1N[C@H](C)[C@@H](N)C(=O)[SiH2]1: 342 ± 3, -21 ± 3
CC/C(=N/[C@H](C)O)[C@@](O)(S)Br → C.CC/C(=N/C=O)C(O)(S)Br: 363 ± 3, 25 ± 3
C=CCC(C)(CC)PC → C.C=CC/C(CC)=P\C: 364 ± 9, 71 ± 3
CC(=O)[Si@](C)(N)[C@H](C)O → C.CC(=O)[Si](C)(N)C=O: 373 ± 9, 73 ± 3
CC(O)C(=O)C(=S)Br → C.O=CC(=O)C(=S)Br: 398 ± 2, 83 ± 2
CCC[NH2+][B-](F)(F)F → C.C/C=[NH+]\[B-](F)(F)F: 413 ± 3, 73 ± 2
C=C(C)/C(=N\C)N(C)C=O → C.C=C=C(N=C)N(C)C=O: 416 ± 3, 173 ± 3